Computed reactions, easiest found (electronic energies, gas phase; products apart; closed-shell steps only; machine-learned potential)

reaction, barrier, reaction energy (kcal/mol)
CC(=N)OCS -> CC(=[NH2+])OC[S-] | 16 ± 1 | 15 ± 1
CC(=N)OCS -> C=S.CC(=N)O | 50 ± 1 | 18 ± 1
CC(=N)OCS -> CC(=O)NCS | 54 ± 1 | -16 ± 1
CC(=N)OCS -> C=O.CC(=N)S | 70 ± 1 | 23 ± 1
CC(=N)OCS -> C=C=N.OCS | 84 ± 1 | 39 ± 1
C=C(C)CC(=N)OCS(C)(=O)=O -> C=C(C)CC1=NS(C)(=O)(O)CO1 | 55 ± 1 | 40 ± 1
C=C(C)CC(=N)OCS(C)(=O)=O -> C=C(C)CC(=N)OC=S(C)(=O)O | 70 ± 1 | 55 ± 1
C=C(C)CC(=N)OCS(C)(=O)=O -> C=C(C)CC(=N)OCS(=C)(=O)O | 72 ± 1 | 48 ± 1
C=C(C)CC(=N)OCS(C)(=O)=O -> CC1(C)CC(=N)OC=S(C)(=O)O1 | 79 ± 1 | 41 ± 1
COCCOC(C)=N -> C=COC.CC(N)=O | 50 ± 1 | -1 ± 1
COCCOC(C)=N -> CC#N.COCCO | 62 ± 1 | 9 ± 1
COCCOC(C)=N -> C=C(N)OCCOC | 72 ± 1 | 13 ± 1
COCCOC(C)=N -> C=COC.CC(=N)O | 74 ± 1 | 9 ± 1
COCCOC(C)=N -> C=C=N.COCCO | 83 ± 1 | 37 ± 1
COC(=N)CC(C)C -> CNC(=O)CC(C)C | 57 ± 1 | -16 ± 1
COC(=N)CC(C)C -> CC(C)CC#N.CO | 64 ± 1 | 12 ± 1
COC(=N)CC(C)C -> CC(C)C=C=N.CO | 82 ± 1 | 40 ± 1
COC(=N)CC(C)C -> C=O.CC(C)C[C]N | 90 ± 1 | 63 ± 1
COC(=N)CC(C)C -> CCC(C)CC(=N)O | 103 ± 1 | -10 ± 1
COC(=N)CC(C)C -> CC(C)C.COC#N | 107 ± 1 | 28 ± 1
N=C(CCCl)OCC1CO1 -> CC(=O)COC(=N)CCCl | 65 ± 2 | -26 ± 1
N=C(CCCl)OCC1CO1 -> N#CCCCl.OCC1CO1 | 65 ± 1 | 11 ± 1
N=C(CCCl)OCC1CO1 -> N=C(CCCl)O/C=C/CO | 66 ± 1 | -9 ± 1
N=C(CCCl)OCC1CO1 -> N/C(=C\CCl)OCC1CO1 | 73 ± 1 | 9 ± 1
N=C(CCCl)OCC1CO1 -> C=COCOC(=N)CCCl | 82 ± 1 | -7 ± 1
CC(=N)OCS(C)=O -> C=O.CC#N.CSO | 31 ± 1 | 22 ± 1
CC(=N)OCS(C)=O -> [CH2-][S+]1COC(C)(N)O1 | 50 ± 1 | 17 ± 1
CC(=N)OCS(C)=O -> [CH2-][S+](O)COC(C)=N | 50 ± 1 | 28 ± 1
CC(=N)OCS(C)=O -> CC(=N)O[CH-][S+](C)O | 52 ± 1 | 28 ± 1
CC(=N)OCS(C)=O -> CCS(=O)OC(C)=N | 76 ± 1 | -10 ± 1
CC(=N)OCOC(C)=O -> C=O.CC(=N)OC(C)=O | 54 ± 1 | 22 ± 1
CC(=N)OCOC(C)=O -> CC#N.CC(=O)OCO | 59 ± 1 | 5 ± 1
CC(=N)OCOC(C)=O -> C=C(N)OCOC(C)=O | 73 ± 1 | 13 ± 1
CC(=N)OCOC(C)=O -> C=C=O.CC(=N)OCO | 77 ± 1 | 33 ± 1
CC(=N)OCOC(C)=O -> C=C(O)OCOC(C)=N | 79 ± 1 | 27 ± 1
CC(=N)OCOC(C)=O -> C.CC(=O)OCOC#N | 108 ± 1 | 26 ± 1
C#CCC(=N)OC[N+](=O)[O-] -> C#CCC#N.C=O.O=NO | 49 ± 1 | 28 ± 1
C#CCC(=N)OC[N+](=O)[O-] -> C#CCC(=N)ON=O.C=O | 60 ± 1 | 21 ± 1
C#CCC(=N)OC[N+](=O)[O-] -> C#CCC(=N)O/C=[N+](\[O-])O | 67 ± 1 | 18 ± 1
C=CCCOC(C)=N -> C=CC=C.CC(N)=O | 45 ± 1 | 0 ± 1
C=CCCOC(C)=N -> C=CCCO.CC#N | 65 ± 1 | 10 ± 1
C=CCCOC(C)=N -> C=C=N.C=CCCO | 81 ± 1 | 38 ± 1
C=CCCOC(C)=N -> CC1=NCCCCO1 | 93 ± 1 | -8 ± 1
C=CCCOC(C)=N -> C.C=CCCOC#N | 107 ± 1 | 25 ± 1
COC(=N)CC(F)F -> CO.N#CCC(F)F | 66 ± 1 | 15 ± 1
COC(=N)CC(F)F -> COC(=N)/C=C/F.F | 68 ± 1 | 20 ± 1
COC(=N)CC(F)F -> CO/C(N)=C/C(F)F | 68 ± 1 | 10 ± 1
COC(=N)CC(F)F -> CNC(=O)CC(F)F | 79 ± 1 | -17 ± 1
COC(=N)CC(F)F -> C=O.N[C]CC(F)F | 91 ± 1 | 62 ± 1
COC(=N)CC(F)F -> COC(=N)C(F)CF | 108 ± 1 | 9 ± 1
COC(=N)CC(F)F -> CC(F)F.COC#N | 109 ± 1 | 26 ± 1
C#CCOC(=N)CCCl -> C=C=CNC(=O)CCCl | 34 ± 1 | -20 ± 1
C#CCOC(=N)CCCl -> C#CCOC(=N)C=C.Cl | 64 ± 1 | 18 ± 1
C#CCOC(=N)CCCl -> C#CCO.N#CCCCl | 65 ± 1 | 12 ± 1
C#CCOC(=N)CCCl -> C#CCO/C(N)=C\CCl | 73 ± 1 | 13 ± 1
C#CCOC(=N)CCCl -> C#CCO.N=C=CCCl | 83 ± 1 | 38 ± 1
C#CCOC(=N)CCCl -> C#CC=O.N=CCCCl | 87 ± 1 | 22 ± 1
C#CCOC(=N)CCCl -> NC1(CCCl)C=C=CO1 | 97 ± 2 | 32 ± 1
C#CCCC(=N)OCS(C)(=O)=O -> C#CCCC(=[NH2+])OC=S(C)(=O)[O-] | 37 ± 1 | 37 ± 1
C#CCCC(=N)OCS(C)(=O)=O -> C=C=CNC(=C)OCS(C)(=O)=O | 49 ± 1 | 15 ± 1
C#CCCC(=N)OCS(C)(=O)=O -> C#CCCC1(N)OCS(=C)(=O)O1 | 56 ± 1 | 42 ± 1
C#CCCC(=N)OCS(C)(=O)=O -> C#CCC=C=N.CS(=O)(=O)CO | 79 ± 1 | 35 ± 1
C#CCCC(=N)OCS(C)(=O)=O -> C=C1CC1C(=N)OCS(C)(=O)=O | 90 ± 2 | 5 ± 1
C#CCCC(=N)OCS(C)(=O)=O -> C#CCC/N=C/OCS(C)(=O)=O | 100 ± 2 | 12 ± 1